Calculated reactions and barriers (electronic energies, gas phase; products apart; closed-shell steps only; from a machine-learned potential)

CCC1=C[C@@H:1]([SiH2]Cl)[O:2][C@H:3](N)[CH2:4]1 → CCC(/C=[CH:1]/[SiH2]Cl)=[CH2:4].N[CH:3]=[O:2] (retro-[4+2] cycloaddition): broken C1–O2, C3–C4; activation energy 47.3 ± 0.8 kcal/mol   energy change 6.7 ± 0.8 kcal/mol

CCC1=C[C@@H:1]([SiH2]Cl)[O:2][C@H:3](N)[CH2:4]1 → CCC(/C=[CH:1]\[SiH2]Cl)=[CH2:4].N[CH:3]=[O:2] (retro-[4+2] cycloaddition): broken C1–O2, C3–C4; activation energy 50.0 ± 0.8 kcal/mol   energy change 10.6 ± 0.8 kcal/mol

CCC1=C[C@@H]([SiH2]Cl)[O:1][C@H:2]([NH2:3])C1 → CC/C(=C/C([SiH2]Cl)[OH:1])C[CH:2]=[NH:3] (rearrangement): broken O1–C2, N3–H4; formed O1–H4; activation energy 57.8 ± 0.8 kcal/mol   energy change 14.2 ± 0.8 kcal/mol

CC[C:1]1=C[C@@H:2]([SiH2]Cl)[O:3][C@H:4](N)C1 → CC[CH:1](/C=[CH:2]/[SiH2]Cl)C[C:4](N)=[O:3] (rearrangement): broken C2–O3, C4–H5; formed C1–H5; activation energy 71.2 ± 0.8 kcal/mol   energy change -17.4 ± 0.8 kcal/mol

CC[C:1]1=[CH:2][C@@H]([SiH2]Cl)O[C@H]([NH2:3])C1 → CC[C@@H:1]1C[C@@H]2O[C@H]([SiH2]Cl)[C@H:2]1[NH:3]2 (rearrangement): broken N3–H4; formed C1–H4, C2–N3; activation energy 79.5 ± 2.1 kcal/mol   energy change 2.6 ± 0.8 kcal/mol

C[C:1]1=N/C(=C\F)S[CH2:2]1 → C[CH:1]1[N-]/C(=C\F)[S+]=[CH:2]1 ([1,2] hydrogen shift): broken C2–H3; formed C1–H3; activation energy 66.2 ± 2.1 kcal/mol   energy change 50.9 ± 2.1 kcal/mol

CC1=N/C(=[CH:1]\F)S[CH2:2]1 → Cc1nc([CH2:1]F)s[cH:2]1 ([1,5] hydrogen shift): broken C2–H3; formed C1–H3; activation energy 72.5 ± 0.6 kcal/mol   energy change -18.7 ± 0.6 kcal/mol

F/C=C1/SCC([CH3:1])=[N:2]1 → F/C=C1/SCC(=[CH2:1])[NH:2]1 ([1,3] hydrogen shift): broken C1–H3; formed N2–H3; activation energy 73.6 ± 0.6 kcal/mol   energy change 8.3 ± 0.6 kcal/mol

CC1=N/[C:1](=C\F)[S:2][CH2:3]1 → C/C(N=[C:1]=CF)=[CH:3]/[SH:2] (rearrangement): broken C1–S2, C3–H4; formed S2–H4; activation energy 85.4 ± 0.6 kcal/mol   energy change 39.8 ± 0.6 kcal/mol

F/[CH:2]=C1\N=C([CH3:1])CS1 → F[CH2:2]C1=NC(=[CH2:1])CS1 ([1,5] hydrogen shift): broken C1–H3; formed C2–H3; activation energy 88.3 ± 0.6 kcal/mol   energy change -1.9 ± 0.6 kcal/mol

OC1=N[NH:1][CH2:2][O:3][N:4]1C[SiH3] → O/C(N=[NH:1])=[N:4]\C[SiH3].[CH2:2]=[O:3] (retro-[4+2] cycloaddition): broken N1–C2, O3–N4; activation energy 18.1 ± 0.7 kcal/mol   energy change 1.8 ± 0.6 kcal/mol

[SiH3]CN1OCN[N:2]=C1[OH:1] → [SiH3]CN1OCN[NH:2]C1=[O:1] ([1,3] hydrogen shift): broken O1–H3; formed N2–H3; activation energy 32.4 ± 0.6 kcal/mol   energy change -16.2 ± 0.6 kcal/mol

OC1=NNC[O:1][N:2]1[CH2:3][SiH3:4] → O/C(=N/NC[O:1][SiH3:4])[N:2]=[CH2:3] (rearrangement): broken O1–N2, C3–Si4; formed O1–Si4; activation energy 34.2 ± 0.7 kcal/mol   energy change -50.2 ± 0.6 kcal/mol

OC1=N[NH:1][CH2:2][O:3]N1C[SiH3] → O/C(=N/[N:1]=[CH2:2])N(C[SiH3])[OH:3] (rearrangement): broken N1–H4, C2–O3; formed O3–H4; activation energy 37.6 ± 0.6 kcal/mol   energy change 2.5 ± 0.6 kcal/mol

[SiH3]C[N:3]1OCNN=[C:2]1[OH:1] → [SiH3]C[NH:3]OCNN=[C:2]=[O:1] (rearrangement): broken O1–H4, C2–N3; formed N3–H4; activation energy 40.9 ± 0.6 kcal/mol   energy change 7.9 ± 0.6 kcal/mol

OC1=[N:1]NCO[N:2]1[CH2:3][SiH3:4] → OC1=[N:2]OCN[NH:1]1.[CH2:3]=[SiH2:4] (fragmentation): broken N2–C3, Si4–H5; formed N1–H5; activation energy 68.6 ± 0.7 kcal/mol   energy change 31.2 ± 0.6 kcal/mol

C1=[CH:2]CCC(=[S:1])[S:4][NH:3]1 → C([CH:2]1CCC(=[S:4])[S:1]1)=[NH:3] ([3,3] sigmatropic shift): broken N3–S4; formed S1–C2; activation energy 23.4 ± 0.6 kcal/mol   energy change -16.0 ± 0.6 kcal/mol

C1=[CH:4]NSC(=[S:1])[CH2:2][CH2:3]1 → C(=[CH2:3])[CH:4]1NSC(=[CH2:2])[S:1]1 ([3,3] sigmatropic shift): broken C2–C3; formed S1–C4; activation energy 35.5 ± 0.6 kcal/mol   energy change 9.8 ± 0.6 kcal/mol

C1=CNSC(=[S:1])[CH2:2]C1 → C1=CNSC([SH:1])=[CH:2]C1 ([1,3] hydrogen shift): broken C2–H3; formed S1–H3; activation energy 59.7 ± 0.6 kcal/mol   energy change 10.1 ± 0.6 kcal/mol